Calculated reaction energies (electronic energies, gas phase; reactants and products apart; closed-shell steps only)

Start: C1=CP2CC2S1.CC(=N)C(C)P
- CC(=N)[C@H](C)P[C@H]1CP2C[C@H]2S1: ΔE = -90 ± 4 kJ/mol

---

Start: CC(S)CCCSO
- CC(S)CCC=S.O: ΔE = +11 ± 2 kJ/mol
- CC=S.CCCSO: ΔE = +91 ± 2 kJ/mol
- C=CCC(C)S.OS: ΔE = +108 ± 2 kJ/mol

---

Start: C=C(C)C(=C=S)/N=C/O
- C=C(C)C(=C=S)NC=O: ΔE = -36 ± 3 kJ/mol
- CC1=C(C#[S+])[N-]C(O)C1: ΔE = +149 ± 9 kJ/mol

---

Start: CC(=N)/C(N)=N\OS
- CC(=N)/C(N)=N\[SH]=O: ΔE = -116 ± 2 kJ/mol
- CC(=[NH2+])/C(N)=N\O[S-]: ΔE = +100 ± 2 kJ/mol
- CC1(N)SON=C1N: ΔE = -72 ± 3 kJ/mol
- CC(=N)C(=N)NOS: ΔE = +32 ± 2 kJ/mol